Loss of formic acid, calculated (gas phase, no zero-point energy; closed-shell steps only; ±3 kJ/mol)

barrier in kJ/mol
O=COC1CCSO1>>C1=COSC1.O=CO  186
N=NC(=S)C(=O)NOCO>>N=NC(=S)C(=N)O.O=CO  215
NCN(OC=O)C(=O)F>>N/C=N\C(=O)F.O=CO  213
C/C=C(/CN)C(O)O>>C/C=C/CN.O=CO  334
NCN(OC=O)C(=O)F>>N/C=N/C(=O)F.O=CO  275
COC(O)OC#CC(O)=S>>CSC(O)=C=C=O.O=CO  97